Loss of ethanol, calculated barrier and reaction energy (electronic energies, gas phase; products apart; closed-shell steps only; machine-learned potential, ±0.7 kcal/mol)

(barrier, reaction energy; kcal/mol)
CCOC(=N)N | CCO.N=C=N | 60.0 | +25.9
C=C(N)CC(C)(C)OCC | C=C(N)C=C(C)C.CCO | 68.9 | +18.1
CCOC(=N)N | CCO.N#CN | 69.8 | +22.4
CCO/C(C)=C(\Cl)C(C)SC | C=C=C(Cl)C(C)SC.CCO | 80.5 | +31.3
C=C[C@H](F)[C@](C)(Br)OCC | C=CC(F)C(=C)Br.CCO | 81.4 | +24.2
CCOC(=O)COC(C)S | CC(S)OC=C=O.CCO | 84.2 | +50.3
N=C/C(=C(/N)Cl)C(O)CCO | CCO.N=C/C(C=O)=C(/N)Cl | 98.9 | +8.3